Calculated reaction path (electronic energies, gas phase; machine-learned potential, ±3 kJ/mol)

CC1=C(C(C)[SiH3])C(=O)NC1 → CC1=C2[C@@H](C)[SiH2]O[C@H]2NC1

Start (Å)
C -2.4 0.8 -0.5
C -1.4 -0.1 0.2
C -0.1 -0.1 0.1
C 0.9 0.7 -0.7
C 1.5 1.8 0.2
Si 2.2 -0.3 -1.6
C 0.4 -1.2 1.0
O 1.6 -1.6 1.1
N -0.6 -1.7 1.7
C -1.9 -1.2 1.2
H -2.9 1.4 0.3
H -3.1 0.2 -1.0
H -1.9 1.4 -1.2
H 0.3 1.2 -1.5
H 2.1 1.3 1.0
H 2.3 2.3 -0.4
H 0.8 2.4 0.6
H 2.5 0.4 -2.8
H 1.7 -1.7 -1.9
H 3.4 -0.4 -0.8
H -0.6 -2.6 2.2
H -2.5 -1.9 0.7
H -2.5 -0.7 2.0

Saddle point (Å), 205 kJ/mol above the start
C -2.5 0.9 0.0
C -1.4 -0.1 0.3
C -0.1 -0.0 -0.0
C 0.9 0.8 -0.8
C 1.3 2.1 -0.1
Si 2.2 -0.5 -0.9
C 0.5 -1.3 0.4
O 1.8 -1.4 0.6
N -0.4 -2.0 1.1
C -1.7 -1.4 1.0
H -2.9 1.3 0.9
H -3.2 0.4 -0.6
H -2.1 1.8 -0.5
H 0.5 1.1 -1.8
H 1.7 1.8 0.9
H 2.0 2.6 -0.6
H 0.4 2.7 0.1
H 2.8 -1.1 -2.2
H 0.8 -1.5 -1.3
H 3.5 0.1 -0.4
H -0.1 -2.9 1.5
H -2.4 -2.0 0.4
H -2.1 -1.2 2.0

Product (Å), -30 kJ/mol from the start
C -1.8 1.2 0.9
C -1.1 -0.0 0.6
C -0.1 -0.3 -0.3
C 0.8 0.5 -1.2
C 0.7 2.0 -1.1
Si 2.4 -0.3 -0.5
C 0.3 -1.7 -0.2
O 1.8 -1.7 -0.1
N -0.3 -2.2 1.0
C -1.4 -1.3 1.4
H -1.5 1.6 1.9
H -2.9 1.0 1.0
H -1.6 2.0 0.2
H 0.7 0.2 -2.2
H 0.7 2.4 -0.1
H 1.5 2.5 -1.7
H -0.3 2.4 -1.5
H 3.5 -0.4 -1.5
H 0.1 -2.3 -1.1
H 2.9 0.5 0.6
H -0.6 -3.2 0.9
H -2.4 -1.7 1.1
H -1.3 -1.1 2.4

Changing bonds at start, saddle and product (Å; atoms numbered as listed): Si6–H19 1.48, 1.76, 3.15; Si6–O8 3.00, 1.78, 1.65; C7–H19 3.21, 1.79, 1.10